Computed reactant, transition state and product (gas phase, no zero-point energy; machine-learned potential, ±3 kJ/mol)

CCN1CCCCC1[SiH3] → CC[NH+]1CCCCC1[SiH2-] ([1,3] hydrogen shift)

26
reactant, positions in Å
C -1.49 1.51 2.12
C -0.50 1.51 0.97
N -0.32 0.20 0.35
C 0.36 -0.70 1.28
C 0.47 -2.11 0.72
C 1.21 -2.09 -0.61
C 0.54 -1.10 -1.55
C 0.42 0.29 -0.91
Si -0.40 1.45 -2.16
H -1.13 0.95 2.98
H -2.43 1.08 1.79
H -1.67 2.54 2.45
H -0.87 2.19 0.20
H 0.47 1.92 1.30
H 1.38 -0.32 1.50
H -0.19 -0.73 2.22
H 0.98 -2.75 1.44
H -0.54 -2.51 0.58
H 2.24 -1.79 -0.45
H 1.23 -3.09 -1.06
H 1.10 -1.02 -2.48
H -0.46 -1.46 -1.81
H 1.45 0.66 -0.72
H -1.87 1.28 -2.12
H -0.08 2.87 -1.93
H 0.10 1.08 -3.50

26
transition state, 211 kJ/mol above the reactant
C -1.21 1.73 2.08
C -0.23 1.62 0.93
N -0.27 0.31 0.25
C 0.03 -0.79 1.20
C 0.19 -2.13 0.51
C 1.25 -2.03 -0.58
C 0.80 -1.00 -1.60
C 0.54 0.38 -1.02
Si -0.85 1.23 -2.09
H -0.93 1.12 2.93
H -2.21 1.45 1.75
H -1.25 2.77 2.42
H -0.47 2.36 0.17
H 0.80 1.80 1.26
H 0.95 -0.54 1.74
H -0.78 -0.83 1.92
H 0.46 -2.87 1.26
H -0.76 -2.44 0.06
H 2.21 -1.73 -0.14
H 1.40 -3.00 -1.06
H 1.52 -0.89 -2.41
H -0.13 -1.37 -2.06
H 1.48 0.90 -0.80
H -1.35 0.43 -0.48
H -0.53 2.69 -2.23
H -0.66 0.71 -3.48

26
product, 166 kJ/mol relative to the reactant
C -1.39 1.71 2.03
C -0.40 1.62 0.89
N -0.33 0.27 0.26
C 0.13 -0.76 1.22
C 0.26 -2.12 0.57
C 1.20 -2.05 -0.62
C 0.67 -1.03 -1.62
C 0.46 0.37 -1.05
Si -0.70 1.41 -2.27
H -1.10 1.11 2.89
H -2.38 1.41 1.70
H -1.45 2.74 2.36
H -0.68 2.31 0.09
H 0.62 1.86 1.21
H 1.10 -0.42 1.59
H -0.57 -0.79 2.05
H 0.61 -2.83 1.32
H -0.72 -2.47 0.25
H 2.20 -1.77 -0.28
H 1.28 -3.03 -1.09
H 1.35 -0.92 -2.46
H -0.28 -1.39 -2.03
H 1.41 0.81 -0.75
H -1.29 0.07 -0.07
H -0.03 2.76 -2.11
H 0.01 0.98 -3.53

Bond lengths, start to saddle to product (Å; atoms in order): Si9-H24 1.48, 1.87, 2.64; N3-H24 3.11, 1.31, 1.03


C=C1[C@]2(N)C[C@]12OCC#N → C=CC1(OCC#N)CC1=N

18
reactant, positions in Å
C -0.62 1.15 -2.32
C 0.05 0.73 -1.24
C 0.81 1.19 -0.10
N 0.53 2.29 0.72
C 1.42 -0.07 0.39
C 0.04 -0.23 -0.16
O -1.06 -0.57 0.59
C -1.27 -1.97 0.66
C -0.20 -2.67 1.38
N 0.65 -3.21 1.95
H -1.36 0.53 -2.78
H -0.41 2.12 -2.75
H -0.04 2.98 0.26
H 1.37 2.71 1.09
H 2.26 -0.51 -0.14
H 1.49 -0.14 1.47
H -2.21 -2.11 1.19
H -1.36 -2.40 -0.34

18
transition state, 391 kJ/mol above the reactant
C -0.53 1.16 -2.22
C 0.10 0.82 -1.10
C 0.76 1.26 0.55
N 0.81 2.50 1.16
C 1.42 -0.05 0.65
C -0.01 0.06 0.12
O -1.13 -0.54 0.66
C -1.23 -1.91 0.33
C -0.24 -2.73 1.05
N 0.54 -3.36 1.62
H -1.35 0.56 -2.59
H -0.23 2.02 -2.80
H -0.13 2.89 1.14
H 0.94 2.16 -0.27
H 2.23 -0.36 0.01
H 1.46 -0.38 1.68
H -2.23 -2.23 0.62
H -1.10 -2.07 -0.74

18
product, -68 kJ/mol relative to the reactant
C -0.90 0.84 -2.05
C 0.16 0.87 -1.25
C 0.77 1.30 1.18
N 0.72 2.34 1.88
C 1.53 0.10 0.84
C 0.15 0.42 0.16
O -0.97 -0.30 0.58
C -1.04 -1.61 0.07
C -0.18 -2.55 0.80
N 0.49 -3.30 1.37
H -1.86 0.47 -1.71
H -0.83 1.20 -3.07
H -0.15 2.84 1.70
H 1.11 1.26 -1.60
H 2.41 0.18 0.22
H 1.53 -0.70 1.56
H -2.08 -1.93 0.18
H -0.78 -1.64 -0.99

Bond lengths, start to saddle to product (Å; atoms in order): C2-C3 1.44, 1.83, 2.54; N4-H14 1.01, 1.47, 3.67; C2-H14 3.33, 1.79, 1.08